Loss of water, calculated (electronic energies, gas phase; reactants and products apart; closed-shell steps only; from a machine-learned potential)

(barrier, reaction energy; kJ/mol)
Cl.OCO | C=O.Cl.O | 58 ± 1 | 58 ± 1
C=CC(=O)C(C)(O)O | C=CC(=O)C(C)=O.O | 185 ± 1 | 45 ± 1
OCCC1C=CCO1 | C=CC1C=CCO1.O | 302 ± 1 | 61 ± 1
CCOC(=S)CCCO | C=CCC(=S)OCC.O | 329 ± 3 | 50 ± 3